Isomers, calculated energies in kJ/mol (gas phase, electronic energies; best shapes found; ±3 kJ/mol)

C/N=C/CC(C)(C)C  0
CN/C=C/C(C)(C)C  16
CN/C=C/CC(C)C  20

CCN(C(C)=O)C(C)SC  0
CCO[C@]1(C)CS[C@@H](C)N1  25
CCO/C(C)=N\C(C)SC  69
C=C(NC(C)SC)OCC  100
CCO/C(C)=[N+](/C)C(C)[S-]  185